Computed activation energies (gas phase, electronic energies; closed-shell steps only; ±1 kcal/mol)

N=C(CC(F)(F)F)OCOC(F)(F)F

| product | barrier (kcal/mol) |
|---|---|
| O=C(CC(F)(F)F)NCOC(F)(F)F | 57.9 |
| N/C(=C/C(F)(F)F)OCOC(F)(F)F | 69.8 |
| F.N=C(C=C(F)F)OCOC(F)(F)F | 73.7 |
| N=C=CC(F)(F)F.OCOC(F)(F)F | 78.7 |
| C=O.O=C(CC(F)(F)F)NC(F)(F)F | 83.6 |
| CC(F)(F)F.N#COCOC(F)(F)F | 109.3 |

COC(=O)COC(=N)Cc1ccco1

| product | barrier (kcal/mol) |
|---|---|
| CO.N=C(Cc1ccco1)OC=C=O | 82.6 |